Calculated reactions, lowest barriers found (gas phase, no zero-point energy; reactants and products apart; closed-shell steps only; machine-learned potential)

**CC1=CCC(C#CN)C1**

| product | barrier (kJ/mol) | reaction energy (kJ/mol) |
|---|---|---|
| CC1=C[C@@H]2[C@H]([C]N)[C@@H]2C1 | 289 ± 3 | 98 ± 3 |
| CC1=CC[C@@H]2[C@H]([C]N)[C@H]12 | 292 ± 3 | 88 ± 3 |
| CC1=CCC(C=C=N)C1 | 311 ± 3 | -48 ± 3 |

---

**CSC1(C)C=CO1**

| product | barrier (kJ/mol) | reaction energy (kJ/mol) |
|---|---|---|
| CS/C(C)=C/C=O | 69 ± 2 | -111 ± 2 |
| CS/C(C)=C\C=O | 128 ± 2 | -103 ± 2 |
| C=S.CC1=CCO1 | 202 ± 2 | 114 ± 2 |
| C#C.CSC(C)=O | 263 ± 2 | 23 ± 2 |

---

**CCC/C(O)=C1\C=CC=[S+]1**

| product | barrier (kJ/mol) | reaction energy (kJ/mol) |
|---|---|---|
| CCCC(=O)c1ccc[sH+]1 | 183 ± 3 | 146 ± 3 |
| CC1CC(O)=C2C=CC1[SH+]2 | 584 ± 3 | 245 ± 3 |

---

**C=CC/N=C(/C)ON**

| product | barrier (kJ/mol) | reaction energy (kJ/mol) |
|---|---|---|
| CC1=NCCCNO1 | 263 ± 3 | -64 ± 2 |

---

**C=C(C=O)OC.CN1C=C(C#N)N1C**

| product | barrier (kJ/mol) | reaction energy (kJ/mol) |
|---|---|---|
| CO/C(=C\[O-])CC1C(C#N)=[N+](C)N1C | 96 ± 9 | 61 ± 9 |

---

**CC1(C(=N)F)N=CPC1=O**

| product | barrier (kJ/mol) | reaction energy (kJ/mol) |
|---|---|---|
| CC1(C#N)N=CPC1=O.F | 209 ± 3 | 28 ± 3 |
| CC1(C(=N)F)NC=PC1=O | 231 ± 3 | -45 ± 3 |
| CC(=C=N)/N=C\PC(=O)F | 238 ± 3 | 103 ± 3 |
| CC1(C(=N)F)N=CP=C1O | 242 ± 3 | -9 ± 3 |
| C/C(=N\C=P/C=O)C(=N)F | 246 ± 9 | 84 ± 3 |
| C/C(=N/C=P\C=O)C(=N)F | 249 ± 9 | 93 ± 3 |
| C.N=C(F)C1=NC=PC1=O | 302 ± 3 | 101 ± 3 |

---

**C=C(C)C(C)(C)[SiH](C)O**

| product | barrier (kJ/mol) | reaction energy (kJ/mol) |
|---|---|---|
| CC(C)=C(C)C.C[SiH]=O | 153 ± 3 | 172 ± 3 |
| C=C(C)C(C)C.C=[SiH]O | 393 ± 3 | 226 ± 3 |
| C[C@@H]1CC[Si@H](O)C1(C)C | 441 ± 3 | -36 ± 3 |

---

**C=C(O)C[C@@H]1O[C@@H]1S**

| product | barrier (kJ/mol) | reaction energy (kJ/mol) |
|---|---|---|
| C=C(O)CC(O)C=S | 147 ± 2 | -67 ± 2 |
| C[C@@]1(O)C[C@@H]2O[C@@H]2S1 | 159 ± 2 | -65 ± 2 |
| C=C(O)CC(=O)CS | 212 ± 2 | -117 ± 2 |
| CC(=O)C[C@@H]1O[C@@H]1S | 237 ± 2 | -53 ± 2 |